Lowest calculated barriers found (gas phase, electronic energies; relative to separate molecules; products apart, ions in contact; closed-shell steps only; machine-learned potential)

product, barrier, reaction energy (kcal/mol)

# C=CNN=C.NCC[SiH2]N
C=NNC(C)NCC[SiH2]N	48.6 ± 0.7	-18.8 ± 0.7  (addition)

---

# C/C=C(/CCl)C1NC1=C=N
C/C=C(\C=C(\[NH-])C#[NH+])CCl	29.9 ± 0.7	9.6 ± 2.1  (ring opening)
C=C/C(=C/C(N)=C=N)CCl	55.8 ± 0.7	-26.6 ± 0.7
C/C=C(/CCl)[C@H]1[C@@H]2C(=N)N21	60.0 ± 0.7	-0.7 ± 0.7
C/C=C(/CCl)[C@H]1N[C@]12C=N2	62.8 ± 0.7	10.1 ± 0.7

---

# C=NN1CNCC1C
C=CCNC/N=N/C	50.0 ± 0.6	15.9 ± 0.6
C=NCC(C)NN=C	66.5 ± 0.6	9.1 ± 0.6
C=NCC(C)/N=N/C	69.7 ± 0.6	8.3 ± 0.6

---

# C/N=C1\C=CCC(N)NC1
C=C/C=C(\C/N=C/N)NC	56.4 ± 0.7	1.5 ± 0.7
C/N=C(\C=C/CC=N)CN	56.5 ± 0.7	12.1 ± 0.7
CN[C@]12C=CC[C@H](N)N1C2	63.5 ± 0.7	10.1 ± 0.7

---

# CC(=O)C(C)(Cl)C(C)(C)Br
Br.C=C(C)C(C)(Cl)C(C)=O	49.6 ± 0.7	19.7 ± 0.7  (loss of hydrogen bromide)
C=C(C(C)=O)C(C)(C)Br.Cl	56.2 ± 0.7	16.5 ± 0.7  (loss of hydrogen chloride)
C/C(O)=C(/C)Cl.C=C(C)Br	61.9 ± 0.7	34.5 ± 0.7
C=C(O)C(C)(Cl)C(C)(C)Br	70.4 ± 0.7	12.6 ± 0.7  ([1,3] hydrogen shift)
C=C(Cl)C(C)(C)Br.CC=O	85.1 ± 0.7	28.0 ± 0.7  (loss of acetaldehyde)

---

# C[C@H]([SiH2]N)C(=O)[C@](C)(N)O
C/C=C(\O[SiH2]N)C(C)(N)O	33.1 ± 0.7	-11.2 ± 0.7  ([1,3] shift of a group)
CC(=O)C(=O)C(C)[SiH2]N.N	42.4 ± 0.7	13.4 ± 0.7  (loss of ammonia)
C[C@H]([SiH2]N)[C@]1(O)O[C@@]1(C)N	48.6 ± 0.7	19.9 ± 0.7
C/C([SiH2]N)=C(/O)C(C)(N)O	70.9 ± 0.7	12.9 ± 0.7  ([1,3] hydrogen shift)
C=C(O)C(=O)C(C)[SiH2]N.N	77.5 ± 0.7	17.4 ± 0.7  (loss of ammonia)

---

# C#CC(O)OC
C#CC=O.CO	46.0 ± 0.2	13.7 ± 0.2  (loss of methanol)
C=C=CO.C=O	49.3 ± 0.2	13.2 ± 0.2  (loss of formaldehyde)
COC=C=CO	62.5 ± 0.2	-1.2 ± 0.2  ([1,3] shift of a group)
C#C.COC=O	64.8 ± 0.3	-1.5 ± 0.2  (loss of acetylene)
C=C1OC1OC	76.1 ± 0.2	3.4 ± 0.2

---

# CNC(C)(Cl)/C(C)=C\N
CN/C(C)=C(/C)C=[NH2+].[Cl-]	15.2 ± 0.6	1.0 ± 0.6  (dissociation)
C/C(Cl)=C(/C)C=N.CN	41.2 ± 0.6	21.0 ± 0.7  (loss of methylamine)